Calculated start, saddle point and product (electronic energies, gas phase; from a machine-learned potential, ±2 kJ/mol)

CC(=O)CON=O → CC(=O)C=O.N=O

Start (Å)
C 0.77 -0.35 0.76
O 1.36 -0.02 -0.49
N 1.61 1.39 -0.54
O 2.06 1.70 -1.58
C -0.72 -0.65 0.64
C -1.46 -0.06 -0.53
O -1.25 -1.32 1.50
H 0.89 0.48 1.45
H 1.28 -1.23 1.15
H -1.30 1.02 -0.56
H -1.07 -0.46 -1.46
H -2.52 -0.28 -0.43

Saddle point (Å), 169 kJ/mol above the start
C 0.76 -0.50 0.07
O 1.03 -0.18 -1.15
N 1.73 1.53 -0.13
O 2.85 1.62 0.05
C -0.69 -0.68 0.49
C -1.72 -0.07 -0.39
O -0.93 -1.31 1.50
H 1.02 0.66 0.71
H 1.46 -1.13 0.64
H -1.52 1.00 -0.52
H -1.66 -0.51 -1.39
H -2.71 -0.22 0.03

Product (Å), 47 kJ/mol from the start
C 0.70 -1.36 0.60
O 1.44 -0.61 0.01
N 1.20 2.33 -0.55
O 1.46 3.07 -1.48
C -0.81 -1.19 0.62
C -1.39 -0.08 -0.18
O -1.44 -1.98 1.29
H 1.99 1.66 -0.42
H 1.07 -2.22 1.18
H -0.97 0.87 0.14
H -1.12 -0.19 -1.23
H -2.47 -0.07 -0.07

Changing bonds at start, saddle and product (Å; atoms numbered as listed): C1–H8 1.09, 1.35, 3.44; O2–N3 1.43, 2.11, 3.00; N3–H8 2.31, 1.40, 1.05